Computed reactions, easiest found (electronic energies, gas phase; products apart)

Start: CC(C)C1=CC(C)P1O
- C/C=C/C(=P/O)C(C)C: activation energy 0.75 ± 0.03 eV; reaction energy 0.12 ± 0.03 eV
- CC(C)/C=C/C(C)P=O: activation energy 2.34 ± 0.03 eV; reaction energy 0.06 ± 0.03 eV
- C/C=C/C(PO)=C(C)C: activation energy 3.75 ± 0.09 eV; reaction energy 0.29 ± 0.03 eV

---

Start: CCCNC(O)CO
- CCCN.O=CCO: activation energy 1.76 ± 0.02 eV; reaction energy 0.65 ± 0.02 eV
- CCC/N=C/CO.O: activation energy 2.73 ± 0.03 eV; reaction energy 0.58 ± 0.02 eV
- C=CC.NC(O)CO: activation energy 3.47 ± 0.02 eV; reaction energy 0.75 ± 0.02 eV
- C=C(O)NCCC.O: activation energy 3.54 ± 0.02 eV; reaction energy 0.36 ± 0.02 eV
- C=NC(O)CO.CC: activation energy 4.54 ± 0.02 eV; reaction energy 0.90 ± 0.02 eV